Computed reactions, easiest found (electronic energies, gas phase; products apart; closed-shell steps only)

From CC1PCP1#[N+][O-]
- CC1P2CP12=NO: Ea = 28.6 ± 2.1 kcal/mol, ΔE = +16.0 ± 2.1 kcal/mol
- CC1PC=P1=[NH+][O-]: Ea = 32.6 ± 2.1 kcal/mol, ΔE = +20.6 ± 2.1 kcal/mol  ([1,3] hydrogen shift)
- C=CPC/P=N/O: Ea = 33.4 ± 2.1 kcal/mol, ΔE = +3.4 ± 2.1 kcal/mol
- CC1P=[N+]([O-])CP1: Ea = 52.1 ± 2.1 kcal/mol, ΔE = -18.3 ± 2.1 kcal/mol  ([1,2] shift of a group)
From C=NOC#COC1=CC1
- C#N.O=C=COC1=CC1: Ea = 8.0 ± 0.7 kcal/mol, ΔE = -62.6 ± 0.6 kcal/mol  (loss of hydrogen cyanide)
- C=NOC1=CC(=C)O[C]1: Ea = 29.1 ± 0.7 kcal/mol, ΔE = -63.0 ± 0.7 kcal/mol  ([1,5] shift of a group)
- C#CCC(=C=O)ON=C: Ea = 31.2 ± 0.6 kcal/mol, ΔE = -67.9 ± 0.6 kcal/mol
From C[C@@H]1[C@@H]2SC(=O)[C@H]12
- CC(C=S)C=C=O: Ea = 27.8 ± 0.6 kcal/mol, ΔE = +5.9 ± 0.5 kcal/mol
- CC1C=C1.O=C=S: Ea = 67.3 ± 0.5 kcal/mol, ΔE = +23.4 ± 0.5 kcal/mol  (retro-[2+2] cycloaddition)
- C=CC1C=C(O)S1: Ea = 67.6 ± 0.5 kcal/mol, ΔE = +13.1 ± 0.5 kcal/mol
- C[C@H]1C2=C(O)S[C@H]21: Ea = 85.5 ± 0.5 kcal/mol, ΔE = +55.8 ± 0.5 kcal/mol  ([1,3] hydrogen shift)
From C[C@H](/N=C(\F)CO)[C@@H](C)O
- C/C=N/C(F)CO.CC=O: Ea = 56.7 ± 0.7 kcal/mol, ΔE = +19.3 ± 0.7 kcal/mol  (loss of acetaldehyde)
- C[C@@H]1N[C@](F)(CO)O[C@@H]1C: Ea = 60.7 ± 0.7 kcal/mol, ΔE = -10.6 ± 0.7 kcal/mol
- C[C@H](N=C=CO)[C@@H](C)O.F: Ea = 62.4 ± 0.7 kcal/mol, ΔE = +36.7 ± 0.7 kcal/mol  (loss of hydrogen fluoride)
- C=CC(C)/N=C(\F)CO.O: Ea = 72.6 ± 0.7 kcal/mol, ΔE = +16.8 ± 0.7 kcal/mol  (loss of water)
- C[C@H](N/C(F)=C/O)[C@@H](C)O: Ea = 74.4 ± 0.7 kcal/mol, ΔE = +12.3 ± 0.7 kcal/mol  ([1,3] hydrogen shift)
From C#CC(C)(NNC)SC
- C=C=C(C)NNC.C=S: Ea = 36.2 ± 0.6 kcal/mol, ΔE = +22.2 ± 0.7 kcal/mol
- C#C/C(C)=N/NC.CS: Ea = 44.1 ± 0.6 kcal/mol, ΔE = +8.9 ± 0.6 kcal/mol  (loss of methanethiol)
- C#C/C(C)=N\NC.CS: Ea = 72.9 ± 0.6 kcal/mol, ΔE = +6.0 ± 0.6 kcal/mol  (loss of methanethiol)
From C=C(F)C(C)C(O)O
- C=C(F)C(C)C=O.O: Ea = 46.5 ± 0.6 kcal/mol, ΔE = +11.4 ± 0.6 kcal/mol  (loss of water)
- C=C(F)/C(C)=C/O.O: Ea = 70.2 ± 0.6 kcal/mol, ΔE = +13.9 ± 0.6 kcal/mol  (loss of water)
- C=C=C(C)C(O)O.F: Ea = 75.7 ± 0.6 kcal/mol, ΔE = +26.0 ± 0.6 kcal/mol  (loss of hydrogen fluoride)
- C=C(F)C(C)C(=O)O.[H][H]: Ea = 82.1 ± 0.6 kcal/mol, ΔE = +10.6 ± 0.6 kcal/mol  (loss of hydrogen)
- C[C@H]1[C@H](F)CO[C@@H]1O: Ea = 87.0 ± 0.6 kcal/mol, ΔE = -5.8 ± 0.6 kcal/mol
From CO[C@@]1(C(C)=N)C[C@H]1C
- COC1=C(C)NC(C)C1: Ea = 50.3 ± 2.1 kcal/mol, ΔE = -12.7 ± 0.6 kcal/mol  ([1,3] shift of a group)
- C=C(N)[C@]1(OC)C[C@H]1C: Ea = 88.4 ± 0.7 kcal/mol, ΔE = +4.1 ± 0.6 kcal/mol  ([1,3] hydrogen shift)
- C.CO[C@@]1(C#N)C[C@H]1C: Ea = 100.2 ± 0.7 kcal/mol, ΔE = +7.3 ± 0.6 kcal/mol  (loss of methane)
From CC(C)CC1(S)CO1
- CC(C)CC(=S)CO: Ea = 33.9 ± 0.6 kcal/mol, ΔE = -16.2 ± 0.6 kcal/mol
- CC(C)CC(S)C=O: Ea = 47.1 ± 2.1 kcal/mol, ΔE = -20.9 ± 0.6 kcal/mol
- CC(C)/C=C(\S)CO: Ea = 54.4 ± 0.6 kcal/mol, ΔE = -12.8 ± 0.6 kcal/mol
- CC(C)/C=C1/CO1.S: Ea = 71.7 ± 0.6 kcal/mol, ΔE = +29.0 ± 0.6 kcal/mol  (loss of hydrogen sulfide)